Computed activation energies (gas phase, electronic energies; relative to separate molecules; closed-shell steps only; machine-learned potential)

Reactions of C=C=COC1=CCCC(F)=N1
- C#CCC1CCC(F)=NC1=O: barrier 28.6 ± 0.8 kcal/mol
- C=C=COC1=NC(F)=CCC1: barrier 45.8 ± 0.8 kcal/mol
- C=C=COC1=N[C@H](F)[C@@H]2C[C@H]12: barrier 74.5 ± 0.8 kcal/mol
- C=C=CO[C@]12C=CC[C@@]1(F)N2: barrier 89.2 ± 0.8 kcal/mol
Reactions of CC(C)=C(C)CBr
- Br.C=C(C)C(=C)C: barrier 37.0 ± 0.5 kcal/mol
- C=C(C)C(C)(C)Br: barrier 40.3 ± 2.1 kcal/mol
- C/C(=C\Br)C(C)C: barrier 78.4 ± 0.5 kcal/mol
Reactions of C#CSCPO.CCB(C)SC
- C=C(CCB(C)SC)SCPO: barrier 75.6 ± 0.8 kcal/mol
Reactions of CC(C)(C)/[O+]=C(\F)Cc1ccc(F)cc1
- CC(C)C/[O+]=C(\F)Cc1ccc(F)cc1: barrier 26.7 ± 1.1 kcal/mol
Reactions of CC(=N)N(C)CC=N
- CC1=NC(N)CN1C: barrier 41.4 ± 0.6 kcal/mol
- C=C1NC(N)CN1C: barrier 51.4 ± 0.6 kcal/mol
- C=CN.C=NC(C)=N: barrier 57.4 ± 0.6 kcal/mol
- C=C(N)N(C)CC=N: barrier 63.4 ± 0.6 kcal/mol
- CN1CC=NC1(C)N: barrier 64.2 ± 0.6 kcal/mol
- CC#N.CNCC=N: barrier 65.2 ± 0.6 kcal/mol
- C=C([NH-])[NH+](C)CC=N: barrier 78.5 ± 0.6 kcal/mol
- C#N.CC(=N)N(C)C: barrier 101.9 ± 0.6 kcal/mol
- C.CN(C#N)CC=N: barrier 108.5 ± 0.6 kcal/mol
Reactions of CPC1=C(C)C1
- C=C(C)C#[PH]C: barrier 33.1 ± 0.5 kcal/mol
- C.CC1=CC1=P: barrier 73.8 ± 2.1 kcal/mol